Substituent effects on [R]C1=CC(=O)OC1=O with acetate (addition), computed (electronic energies, gas phase; relative to the pair in contact; lowest routes found)

R = isopropenyl: C=C(C)C1=CC(=O)OC1=O.CC(=O)[O-] → C=C(C)C1(OC(C)=O)C=C([O-])OC1=O

| R | barrier (kcal/mol) | reaction energy (kcal/mol) |
|---|---|---|
| trifluoromethoxy | 5.9 ± 1.1 | -6.2 ± 1.2 |
| cyanomethyl | 6.2 ± 1.0 | 4.7 ± 1.0 |
| difluoromethyl | 8.1 ± 1.0 | 4.5 ± 1.0 |
| isopropyl | 8.2 ± 0.6 | 6.0 ± 0.6 |
| 4-pyridyl | 8.8 ± 1.2 | 1.5 ± 1.2 |
| acetoxy | 10.4 ± 0.6 | 4.6 ± 0.6 |
| ethyl | 10.8 ± 0.5 | 5.9 ± 0.5 |
| methylthio | 12.4 ± 0.9 | 6.5 ± 0.9 |
| benzyl | 13.3 ± 0.7 | 9.8 ± 0.7 |
| isopropenyl | 15.7 ± 0.6 | 9.7 ± 0.6 |